Loss of ammonia: 6 computed examples (gas phase, no zero-point energy; products apart; closed-shell steps only; from a machine-learned potential, ±3 kJ/mol)

(reaction energy; kJ/mol)
C#CC(N)(O)C#CC(C)=O>>C#CC(=O)C#CC(C)=O.N  32
CP(O)C(CCN)SN>>CP(=[OH+])=C([S-])CCN.N  6
C[Si@](S)(Cl)[C@@]1(S)C[C@H](N)C1>>C[Si@](S)(Cl)[C@@]1(S)C=CC1.N  80
CC#CN(N)C(C)N>>C=C=C=NC(C)N.N  -12
C=C(N=O)C(C)(N)CCC>>C=C(N=O)/C(C)=C\CC.N  60
NCC(O)CP>>C=C(O)CP.N  49